Calculated start, saddle point and product (gas phase, no zero-point energy; from a machine-learned potential, ±0.6 kcal/mol)

C=C1OB2C[SiH2]CC21F → C=C=C(F)C[SiH2]CB=O

Reactant (Å):
C -0.69 -1.80 2.14
C -0.04 -1.15 1.18
O 0.49 -1.71 0.00
B 1.07 -0.50 -0.35
C 1.27 0.11 -1.75
Si -0.45 0.95 -1.64
C -0.59 1.21 0.24
C 0.42 0.26 0.90
F 1.08 0.87 1.95
H -0.84 -2.87 2.08
H -1.04 -1.26 3.00
H 1.36 -0.58 -2.59
H 2.02 0.89 -1.79
H -1.48 0.03 -2.15
H -0.51 2.23 -2.37
H -1.59 1.15 0.66
H -0.21 2.22 0.43

Transition state (Å), 36.3 kcal/mol above it:
C -0.97 -1.84 1.16
C 0.01 -0.95 1.21
O 1.60 -1.77 0.49
B 1.21 -0.70 -0.11
C 0.99 -0.05 -1.53
Si -0.57 0.96 -1.30
C -0.36 1.46 0.52
C 0.43 0.36 1.18
F 1.34 0.77 2.11
H -0.89 -2.75 0.58
H -1.86 -1.64 1.73
H 0.98 -0.78 -2.34
H 1.81 0.65 -1.72
H -1.78 0.14 -1.50
H -0.66 2.15 -2.16
H -1.29 1.69 1.04
H 0.27 2.35 0.55

Product (Å), at -9.6 kcal/mol:
C -0.74 -1.84 1.64
C -0.45 -0.57 1.63
O 1.59 -2.46 -0.49
B 1.36 -1.39 -1.02
C 1.07 -0.07 -1.72
Si -0.52 0.81 -1.24
C -0.34 1.64 0.43
C -0.17 0.71 1.58
F 0.31 1.33 2.69
H -0.01 -2.58 1.37
H -1.74 -2.18 1.92
H 1.04 -0.27 -2.79
H 1.91 0.61 -1.55
H -1.65 -0.14 -1.26
H -0.75 1.87 -2.24
H -1.19 2.30 0.60
H 0.54 2.28 0.38

Bond lengths, start to saddle to product (Å; atoms in order): C2-O3 1.41, 1.93, 3.50; B4-C8 1.61, 1.85, 3.68